Lowest calculated barriers found (gas phase, electronic energies; products apart; closed-shell steps only; from a machine-learned potential, ±0.5 kcal/mol)

reaction, barrier, reaction energy (kcal/mol)
CNC1CNC1=N -> C=CNC.N=C=N | 57 | 8
CNC1CNC1=N -> CNC1CN=C1N | 61 | 0
CNC1CNC1=N -> C/N=C/CNC=N | 62 | -9
CNC1CNC1=N -> C=N.CNC=C=N | 68 | 38
CNC1CNC1=N -> CNCCNC#N | 88 | -10